Easiest reactions found, calculated (electronic energies, gas phase; reactants and products apart; closed-shell steps only)

Reactions of C=C1O[C@@H]2CC[C@@]1(S)C2

| product | barrier (kJ/mol) | reaction energy (kJ/mol) |
|---|---|---|
| CC1=[O+][C@@H]2CC[C@@]1([S-])C2 | 167 ± 3 | 116 ± 3 |
| C=C(O)C1(S)CC=CC1 | 280 ± 9 | 30 ± 3 |
| C=C1OC(C)CCC1=S | 297 ± 3 | 29 ± 3 |
| C=C1OC(CC)CC1=S | 305 ± 3 | 20 ± 3 |
| O=C1C[C@@H]2CC[C@@]1(S)C2 | 377 ± 9 | -76 ± 3 |

Reactions of NOC1(S)CN1.S=NC1NO1

| product | barrier (kJ/mol) | reaction energy (kJ/mol) |
|---|---|---|
| NO[C@@]1(SSN[C@H]2NO2)CN1 | -12 ± 3 | -210 ± 3 |

Reactions of CC1(C)BNC1S

| product | barrier (kJ/mol) | reaction energy (kJ/mol) |
|---|---|---|
| CC1(C)C=[NH+][BH-]1S | 156 ± 2 | 6 ± 2 |
| B=N.CC(C)=CS | 190 ± 2 | 80 ± 2 |
| CC(C)(BN)C=S | 202 ± 2 | -58 ± 2 |
| CC(C)BNC=S | 257 ± 2 | -62 ± 2 |

Reactions of CC[C@@H]1C[C@H](Cl)CO1

| product | barrier (kJ/mol) | reaction energy (kJ/mol) |
|---|---|---|
| CCC1C=CCO1.Cl | 239 ± 2 | 77 ± 2 |
| CCC1CC=CO1.Cl | 242 ± 2 | 62 ± 2 |
| CC[C@@H]1CC[C@H](Cl)O1 | 250 ± 2 | -26 ± 2 |
| C/C=C/CC(Cl)CO | 279 ± 2 | 34 ± 2 |
| C/C=C\CC(Cl)CO | 285 ± 2 | 37 ± 2 |
| CC[C@H]1OCC[C@H]1Cl | 297 ± 2 | -2 ± 2 |
| CCCCC(Cl)C=O | 363 ± 9 | 4 ± 2 |